Calculated reactions and barriers (gas phase, electronic energies; products apart, ions in contact; closed-shell steps only; ±0.02 eV)

CCN[CH:1](CN)[Br:2]>>CC/[NH+]=[CH:1]/CN.[Br-:2]
broken C1–Br2
barrier 0.70 eV; energy change +0.32 eV

CC[NH:1]C(Br)[CH2:2]N>>CC[NH2+:1]C(Br)[CH-:2]N
broken C2–H3; formed N1–H3
barrier 3.37 eV; energy change +3.06 eV

NCC(Br)[NH:3][CH2:2][CH3:1]>>NCC(Br)[NH2:3].[CH2:1]=[CH2:2]
broken C1–H4, C2–N3; formed N3–H4
barrier 3.48 eV; energy change +0.88 eV

OC[C:1]1([PH2:2])CCC[CH2:3]1>>OC[C:1](CCC[CH3:3])=[PH:2]
broken C1–C3, P2–H4; formed C3–H4
barrier 3.40 eV; energy change +0.57 eV

P[C:3]1([CH2:2][OH:1])CCCC1>>P[CH:3]1CCCC1.[O:1]=[CH2:2]
broken O1–H4, C2–C3; formed C3–H4
barrier 3.89 eV; energy change +0.86 eV

N=C[C:1]12CC[N:2]1[C:3](=O)[O:4]2>>N=C[C:1]1=[N:2]CC1.O=[C:3]=[O:4]
broken C1–O4, N2–C3
barrier 1.24 eV; energy change -0.72 eV

N=C[C:1]12CC[N:2]1[C:3](=O)[O:4]2>>N=C[C:1](CC[N:2]=[C:3]=O)=[O:4]
broken C1–N2, C3–O4
barrier 1.49 eV; energy change -1.10 eV